Isomers, calculated energies in kJ/mol (electronic energies, gas phase; best shapes found; ±2 kJ/mol)

CO/N=C(\N)CCl  0
CONC(=N)CCl  49
CON/C(N)=C/Cl  81

---

CC1=C(O)C(OC=O)CC1  0
CC1=C(OC=O)C(O)CC1  28
CC/C(C)=C(\C=O)OC=O  66
CC1=C2O[C@@H](O)O[C@@H]2CC1  70
C/C(=C\OC=O)CCC=O  73

---

CC1(CO)CC=NN1  0
CC1(C)COC=NN1  9
C[C@@]12CO[C@@H](C1)NN2  30
CC1(CO)C=CNN1  55
C=C1COC(C)NN1  69
C=C1COC(NN)C1  81
C[C@@]12[CH-][C@@H]([NH2+]N1)OC2  305

---

CC(=O)/C=N\CC#CCBr  0
C=CC1=CN=CC1(C)OBr  27
C=C=C1CN=CC1(C)OBr  73
C=C(/C=N\CC#CC)OBr  174

---

CC1(C)CCC(N)NC1  0
CC(C)[C@@H]1CC[C@@H](N)N1  25
CCC(C)(C)CNC=N  31
CC(C)(CN)CCC=N  68
C=NC(N)CCC(C)C  79
CC(C)(C=N)CC[CH-][NH3+]  320

---

CSC1=CCCCC1  0
CS[C@@H]1[C@@H]2CCC[C@@H]21  62
C=CCC/C=C/SC  107